Computed reactions and barriers (electronic energies, gas phase; reactants and products apart; closed-shell steps only)

reactant: [CH3:1][O:2][CH2:3][Br:4]
product: [CH3:1][Br:4].[O:2]=[CH2:3]
bonds: broken C1–O2, C3–Br4; formed C1–Br4
barrier: 73 ± 1 kcal/mol
reaction energy: 11 ± 1 kcal/mol

reactant: O([CH3:1])[CH2:2][Br:3]
product: O1[CH2:1][CH2:2]1.[BrH:3]
bonds: broken C1–H4, C2–Br3; formed C1–C2, Br3–H4
barrier: 78 ± 2 kcal/mol
reaction energy: 25 ± 1 kcal/mol

reactant: Br[CH2:1][O:2][CH3:3]
product: Br[CH:1]=[O:2].[CH4:3]
bonds: broken C1–H4, O2–C3; formed C3–H4
barrier: 88 ± 2 kcal/mol
reaction energy: -3 ± 1 kcal/mol

---

reactant: CO[c:3]1ccc([CH2:1][Br:2])cc1
product: CO[C:3]1([Br:2])C=CC(=[CH2:1])C=C1
bonds: broken C1–Br2; formed Br2–C3
barrier: 50 ± 1 kcal/mol
reaction energy: 27 ± 1 kcal/mol

reactant: BrCc1cc[c:1]([O:2][CH3:3])cc1
product: BrCc1cc[cH:1]cc1.[O:2]=[CH2:3]
bonds: broken C1–O2, C3–H4; formed C1–H4
barrier: 108 ± 1 kcal/mol
reaction energy: 13 ± 1 kcal/mol

reactant: COc1[cH:1]cc(CBr)c[cH:2]1
product: COC1=[C:2]=CC(CBr)=C[CH2:1]1
bonds: broken C2–H3; formed C1–H3
barrier: 112 ± 1 kcal/mol
reaction energy: 70 ± 1 kcal/mol

---

reactant: F[CH:3]([CH2:1][Br:2])[F:4]
product: F[CH:3]([CH2:1][F:4])[Br:2]
bonds: broken C1–Br2, C3–F4; formed C1–F4, Br2–C3
barrier: 66 ± 1 kcal/mol
reaction energy: 9 ± 1 kcal/mol

reactant: F[CH:2]([CH2:1]Br)[F:3]
product: F/[CH:2]=[CH:1]/Br.[FH:3]
bonds: broken C1–H4, C2–F3; formed F3–H4
barrier: 72 ± 1 kcal/mol
reaction energy: 24 ± 1 kcal/mol

reactant: F[CH:2]([CH2:1]Br)[F:3]
product: F/[CH:2]=[CH:1]\Br.[FH:3]
bonds: broken C1–H4, C2–F3; formed F3–H4
barrier: 72 ± 1 kcal/mol
reaction energy: 23 ± 1 kcal/mol

reactant: F[CH:3](F)[CH2:1][Br:2]
product: F[C:3](F)([CH3:1])[Br:2]
bonds: broken C1–Br2, C3–H4; formed C1–H4, Br2–C3
barrier: 81 ± 1 kcal/mol
reaction energy: -3 ± 1 kcal/mol

reactant: F[CH:3]([CH2:1][Br:2])[F:4]
product: F[CH:3]=[CH2:1].[Br:2][F:4]
bonds: broken C1–Br2, C3–F4; formed Br2–F4
barrier: 98 ± 2 kcal/mol
reaction energy: 65 ± 1 kcal/mol

---

reactant: N[c:3]1ccc([CH2:1][Br:2])cc1
product: N[C:3]1([Br:2])C=CC(=[CH2:1])C=C1
bonds: broken C1–Br2; formed Br2–C3
barrier: 44 ± 1 kcal/mol
reaction energy: 26 ± 1 kcal/mol

reactant: BrCc1ccc([NH2:1])[cH:2]c1
product: BrCC1=C[CH2:2]C(=[NH:1])C=C1
bonds: broken N1–H3; formed C2–H3
barrier: 81 ± 1 kcal/mol
reaction energy: 27 ± 1 kcal/mol

reactant: Nc1[cH:1]cc(CBr)c[cH:2]1
product: NC1=[C:2]=CC(CBr)=C[CH2:1]1
bonds: broken C2–H3; formed C1–H3
barrier: 105 ± 1 kcal/mol
reaction energy: 71 ± 1 kcal/mol

reactant: BrC[c:1]1ccc([NH2:2])cc1
product: BrC[CH:1]1C=CC(=[NH:2])C=C1
bonds: broken N2–H3; formed C1–H3
barrier: 109 ± 1 kcal/mol
reaction energy: 27 ± 1 kcal/mol

---

reactant: CS(=O)([CH2:1]Br)=[O:2]
product: CS(=O)(=[CH:1]Br)[OH:2]
bonds: broken C1–H3; formed O2–H3
barrier: 62 ± 1 kcal/mol
reaction energy: 46 ± 1 kcal/mol

reactant: O=S(CBr)([CH3:1])=[O:2]
product: O=S(CBr)(=[CH2:1])[OH:2]
bonds: broken C1–H3; formed O2–H3
barrier: 64 ± 1 kcal/mol
reaction energy: 46 ± 1 kcal/mol

reactant: C[S:3](=O)([CH2:1][Br:2])=[O:4]
product: C[S:3]1(=O)([Br:2])[CH2:1][O:4]1
bonds: broken C1–Br2; formed C1–O4, Br2–S3
barrier: 68 ± 1 kcal/mol
reaction energy: 55 ± 1 kcal/mol

reactant: O=[S:3](=O)([CH2:1][Br:2])[CH3:4]
product: O=[S:3](=O)([CH2:1][CH3:4])[Br:2]
bonds: broken C1–Br2, S3–C4; formed C1–C4, Br2–S3
barrier: 81 ± 1 kcal/mol
reaction energy: -8 ± 1 kcal/mol

---

reactant: C(C=[CH2:4])=[CH2:3].N[C:1](CBr)=[O:2]
product: N[C:1]1(CBr)[O:2][CH2:4]C=C[CH2:3]1
bonds: formed C1–C3, O2–C4
barrier: 40 ± 1 kcal/mol
reaction energy: -8 ± 1 kcal/mol

reactant: BrCC([NH2:1])=[O:2].C=C[CH:4]=[CH2:3]
product: C=C[CH:4]([O:2]C(CBr)=[NH:1])[CH3:3]
bonds: broken N1–H5; formed O2–C4, H5–C3
barrier: 43 ± 1 kcal/mol
reaction energy: -1 ± 1 kcal/mol

reactant: BrCC([NH2:1])=[O:2].C=C[CH:4]=[CH2:3]
product: C=C[CH2:4][CH2:3][O:2]C(CBr)=[NH:1]
bonds: broken N1–H5; formed O2–C3, H5–C4
barrier: 57 ± 1 kcal/mol
reaction energy: 1 ± 1 kcal/mol

---

reactant: C=C[CH:4]=[CH2:3].Cc1c[cH:2]c(CBr)c[cH:1]1
product: C=C[C@H:4]1[C@H:1]2C=C(CBr)[C@H:2](C=C2C)[CH2:3]1
bonds: formed C1–C4, C2–C3
barrier: 34 ± 1 kcal/mol
reaction energy: 1 ± 1 kcal/mol

reactant: C=[CH:4]C=[CH2:3].Cc1cc[c:1](CBr)[cH:2]c1
product: C=[C:4]=C[CH2:3][C@H:2]1C=C(C)C=C[C@@H:1]1CBr
bonds: broken C4–H5; formed C1–H5, C2–C3
barrier: 61 ± 1 kcal/mol
reaction energy: 23 ± 1 kcal/mol

---

reactant: BrC[CH:1]=[CH2:2].C(C=[CH2:4])=[CH2:3]
product: BrC[CH:1]1[CH2:2][CH2:4]C=C[CH2:3]1
bonds: formed C1–C3, C2–C4
barrier: 21 ± 1 kcal/mol
reaction energy: -45 ± 1 kcal/mol

reactant: Br[CH2:1]C=[CH2:2].C=C[CH:3]=[CH2:4]
product: C=C[CH:3]([CH2:2]/C=[CH:1]\Br)[CH3:4]
bonds: broken C1–H5; formed C2–C3, H5–C4
barrier: 37 ± 1 kcal/mol
reaction energy: -21 ± 1 kcal/mol

reactant: Br[CH2:1]C=[CH2:2].C=C[CH:3]=[CH2:4]
product: C=C[CH:3]([CH2:2]/C=[CH:1]/Br)[CH3:4]
bonds: broken C1–H5; formed C2–C3, H5–C4
barrier: 37 ± 1 kcal/mol
reaction energy: -20 ± 1 kcal/mol

reactant: C([CH2:1][Br:2])=[CH2:3].C=C[CH:4]=[CH2:5]
product: C=C[CH:4]([CH2:3]C=[CH2:1])[CH2:5][Br:2]
bonds: broken C1–Br2; formed Br2–C5, C3–C4
barrier: 49 ± 2 kcal/mol
reaction energy: -21 ± 1 kcal/mol

reactant: C=C[CH2:1]Br.C=C[CH:3]=[CH2:2]
product: C=C[C@H:1](Br)[C@@H:3](C=C)[CH3:2]
bonds: broken C1–H4; formed C1–C3, H4–C2
barrier: 56 ± 2 kcal/mol
reaction energy: -23 ± 1 kcal/mol

---

reactant: BrC[SiH3:1].C(C=[CH2:3])=[CH2:2]
product: BrC[SiH2:1][CH2:3]/C=C\[CH3:2]
bonds: broken Si1–H4; formed Si1–C3, H4–C2
barrier: 31 ± 1 kcal/mol
reaction energy: -31 ± 1 kcal/mol

reactant: C=C[CH:5]=[CH2:4].[CH2:1]([Br:2])[SiH3:3]
product: C=C[CH:5]1[CH2:1][CH2:4]1.[Br:2][SiH3:3]
bonds: broken C1–Br2, C1–Si3; formed C1–C4, C1–C5, Br2–Si3
barrier: 38 ± 1 kcal/mol
reaction energy: -19 ± 1 kcal/mol

reactant: C(C=[CH2:3])=[CH2:2].[SiH3][CH2:1]Br
product: [SiH3][CH:1](Br)[CH2:3]/C=C\[CH3:2]
bonds: broken C1–H4; formed C1–C3, H4–C2
barrier: 48 ± 2 kcal/mol
reaction energy: -22 ± 1 kcal/mol

reactant: BrC[SiH3:1].C=C[CH:3]=[CH2:2]
product: C=C[CH2:3][CH2:2][SiH2:1]CBr
bonds: broken Si1–H4; formed Si1–C2, H4–C3
barrier: 52 ± 1 kcal/mol
reaction energy: -28 ± 1 kcal/mol

reactant: Br[CH2:1][SiH3:2].C(C=[CH2:4])=[CH2:3]
product: Br[CH2:1][CH2:4]/C=C\[CH2:3][SiH3:2]
bonds: broken C1–Si2; formed C1–C4, Si2–C3
barrier: 60 ± 1 kcal/mol
reaction energy: -23 ± 1 kcal/mol

---

reactant: BrCCC(=[O:1])[OH:2].C=C[CH:3]=[CH2:4]
product: C=C[CH:3]([O:1]C(CCBr)=[O:2])[CH3:4]
bonds: broken O2–H5; formed O1–C3, H5–C4
barrier: 35 ± 1 kcal/mol
reaction energy: -14 ± 1 kcal/mol

reactant: C(C=[CH2:4])=[CH2:3].O[C:1](CCBr)=[O:2]
product: O[C:1]1(CCBr)[O:2][CH2:4]C=C[CH2:3]1
bonds: formed C1–C3, O2–C4
barrier: 42 ± 1 kcal/mol
reaction energy: -9 ± 1 kcal/mol

reactant: C=C[CH:4]=[CH2:3].OC([CH2:1]CBr)=[O:2]
product: C=C[CH:4]([O:2]/C(O)=[CH:1]\CBr)[CH3:3]
bonds: broken C1–H5; formed O2–C4, H5–C3
barrier: 44 ± 1 kcal/mol
reaction energy: 12 ± 1 kcal/mol

reactant: C(C=[CH2:3])=[CH2:2].O=C(O)[CH2:1]CBr
product: O=C(O)[CH:1](CBr)[CH2:2]/C=C\[CH3:3]
bonds: broken C1–H4; formed C1–C2, H4–C3
barrier: 48 ± 2 kcal/mol
reaction energy: -21 ± 1 kcal/mol

reactant: C=C[CH:4]=[CH2:3].OC([CH2:1]CBr)=[O:2]
product: C=C[CH2:4][CH2:3][O:2]/C(O)=[CH:1]\CBr
bonds: broken C1–H5; formed O2–C3, H5–C4
barrier: 51 ± 1 kcal/mol
reaction energy: 15 ± 1 kcal/mol

reactant: C(C=[CH2:3])=[CH2:2].O=C(O)C[CH2:1]Br
product: O=C(O)C[CH:1](Br)[CH2:3]/C=C\[CH3:2]
bonds: broken C1–H4; formed C1–C3, H4–C2
barrier: 53 ± 2 kcal/mol
reaction energy: -24 ± 1 kcal/mol

---

reactant: C=C[CH:3]=[CH2:2].OB(CBr)[OH:1]
product: C=C[CH:3]([O:1]B(O)CBr)[CH3:2]
bonds: broken O1–H4; formed O1–C3, H4–C2
barrier: 53 ± 1 kcal/mol
reaction energy: -9 ± 1 kcal/mol

reactant: C(C=[CH2:3])=[CH2:2].OB(O)[CH2:1]Br
product: OB(O)[CH:1](Br)[CH2:2]/C=C\[CH3:3]
bonds: broken C1–H4; formed C1–C2, H4–C3
barrier: 53 ± 2 kcal/mol
reaction energy: -21 ± 1 kcal/mol

reactant: C(C=[CH2:3])=[CH2:2].OB(CBr)[OH:1]
product: OB(CBr)[O:1][CH2:2]/C=C\[CH3:3]
bonds: broken O1–H4; formed O1–C2, H4–C3
barrier: 60 ± 1 kcal/mol
reaction energy: -6 ± 1 kcal/mol

reactant: C(C=[CH2:3])=[CH2:2].OB(CBr)[OH:1]
product: OB(CBr)[O:1][CH2:2]/C=C/[CH3:3]
bonds: broken O1–H4; formed O1–C2, H4–C3
barrier: 67 ± 1 kcal/mol
reaction energy: -7 ± 1 kcal/mol

---

reactant: BrC[OH:1].C=C[CH:2]=[CH2:3]
product: C=C[CH:2]([O:1]CBr)[CH3:3]
bonds: broken O1–H4; formed O1–C2, H4–C3
barrier: 45 ± 1 kcal/mol
reaction energy: -14 ± 1 kcal/mol

reactant: BrC[OH:1].C(C=[CH2:3])=[CH2:2]
product: BrC[O:1][CH2:2]/C=C\[CH3:3]
bonds: broken O1–H4; formed O1–C2, H4–C3
barrier: 50 ± 1 kcal/mol
reaction energy: -13 ± 1 kcal/mol

reactant: C(C=[CH2:3])=[CH2:2].O[CH2:1]Br
product: O[CH:1](Br)[CH2:2]/C=C\[CH3:3]
bonds: broken C1–H4; formed C1–C2, H4–C3
barrier: 52 ± 2 kcal/mol
reaction energy: -25 ± 1 kcal/mol

reactant: BrC[OH:1].C=C[CH:3]=[CH2:2]
product: C=C[CH2:3][CH2:2][O:1]CBr
bonds: broken O1–H4; formed O1–C2, H4–C3
barrier: 53 ± 1 kcal/mol
reaction energy: -13 ± 1 kcal/mol